Lowest calculated barriers found (gas phase, electronic energies; reactants and products apart; closed-shell steps only; machine-learned potential)

reactant: SC1=CC(Cl)CC1
product: Cl.SC1=CCC=C1
barrier: 147 ± 2 kJ/mol
reaction energy: 70 ± 2 kJ/mol

reactant: SC1=CC(Cl)CC1
product: SC1(Cl)C=CCC1
barrier: 161 ± 2 kJ/mol
reaction energy: 19 ± 2 kJ/mol

reactant: SC1=CC(Cl)CC1
product: S=C1CCC(Cl)C1
barrier: 229 ± 2 kJ/mol
reaction energy: -7 ± 2 kJ/mol

reactant: SC1=CC(Cl)CC1
product: SC1=CCC(Cl)C1
barrier: 282 ± 2 kJ/mol
reaction energy: 6 ± 2 kJ/mol

reactant: SC1=CC(Cl)CC1
product: CCC(Cl)C=C=S
barrier: 314 ± 2 kJ/mol
reaction energy: 83 ± 2 kJ/mol

---

reactant: NO[Si@H]1CC[C@@H](P)S1
product: N[Si@@]1(O)CC[C@@H](P)S1
barrier: 216 ± 3 kJ/mol
reaction energy: -308 ± 2 kJ/mol

reactant: NO[Si@H]1CC[C@@H](P)S1
product: NO[SiH](S)CCC=P
barrier: 267 ± 2 kJ/mol
reaction energy: 66 ± 2 kJ/mol

reactant: NO[Si@H]1CC[C@@H](P)S1
product: CC[SiH](ON)SC=P
barrier: 440 ± 3 kJ/mol
reaction energy: 69 ± 2 kJ/mol

---

reactant: C=C(CC)/C(=C\N)CC
product: CC/C(C)=C(/C=N)CC
barrier: 125 ± 3 kJ/mol
reaction energy: -13 ± 3 kJ/mol

reactant: C=C(CC)/C(=C\N)CC
product: CCC1=C(CC)C(N)C1
barrier: 224 ± 3 kJ/mol
reaction energy: 31 ± 3 kJ/mol

reactant: C=C(CC)/C(=C\N)CC
product: C=C=C(C=N)CC.CC
barrier: 341 ± 3 kJ/mol
reaction energy: 127 ± 3 kJ/mol

---

reactant: C/C=N/C(O)=N/C(=O)Cl
product: C/C=N/C(=O)/N=C(\O)Cl
barrier: 23 ± 3 kJ/mol
reaction energy: 18 ± 3 kJ/mol

reactant: C/C=N/C(O)=N/C(=O)Cl
product: CC1N=C(O)N1C(=O)Cl
barrier: 121 ± 3 kJ/mol
reaction energy: 46 ± 3 kJ/mol

---

reactant: C=C(OOCO)C1(O)CSC1
product: CC(=O)C1(O)CSC1.O=CO
barrier: 32 ± 3 kJ/mol
reaction energy: -349 ± 3 kJ/mol

---

reactant: C/C(N)=C\Cl.N=CC1CC1=N
product: C/C(=C\Cl)NC(=N)[C@H]1C[C@H]1N
barrier: 157 ± 3 kJ/mol
reaction energy: -161 ± 3 kJ/mol

reactant: C/C(N)=C\Cl.N=CC1CC1=N
product: CC(=N)[C@H](Cl)NC[C@@H]1CC1=N
barrier: 176 ± 4 kJ/mol
reaction energy: -91 ± 3 kJ/mol

---

reactant: NCC(S)OC#CCl
product: NCC=S.O=C=CCl
barrier: 103 ± 2 kJ/mol
reaction energy: -63 ± 2 kJ/mol

reactant: NCC(S)OC#CCl
product: N/C=C/S.O=C=CCl
barrier: 132 ± 2 kJ/mol
reaction energy: -80 ± 2 kJ/mol

reactant: NCC(S)OC#CCl
product: NCC=S.OC#CCl
barrier: 194 ± 2 kJ/mol
reaction energy: 70 ± 2 kJ/mol

reactant: NCC(S)OC#CCl
product: NCC1OC=C(Cl)S1
barrier: 199 ± 9 kJ/mol
reaction energy: -190 ± 2 kJ/mol

---

reactant: CCC1=C2NCC[C@H](O1)[C@@H]2C
product: CCC1=C=NCCC(CC)O1
barrier: 414 ± 4 kJ/mol
reaction energy: 9 ± 3 kJ/mol

---

reactant: COC1=CSC1.O=C=C=CN=O
product: CO[C@]12CS[C@H]1ON=CC2=C=O
barrier: 11 ± 9 kJ/mol
reaction energy: -294 ± 9 kJ/mol

reactant: COC1=CSC1.O=C=C=CN=O
product: CO[C@]12CS[C@H]1C(=C=O)C=[N+]2[O-]
barrier: 60 ± 9 kJ/mol
reaction energy: -282 ± 9 kJ/mol

reactant: COC1=CSC1.O=C=C=CN=O
product: O=C=C/C=N\OCOC1=CSC1
barrier: 123 ± 9 kJ/mol
reaction energy: -236 ± 9 kJ/mol

reactant: COC1=CSC1.O=C=C=CN=O
product: COC1(C(=O)C#CN=O)CSC1
barrier: 130 ± 9 kJ/mol
reaction energy: -66 ± 9 kJ/mol

---

reactant: CCC(=S)C(=O)[SiH3]
product: CCC(=[SH+])C([O-])=[SiH2]
barrier: 185 ± 9 kJ/mol
reaction energy: 137 ± 9 kJ/mol

reactant: CCC(=S)C(=O)[SiH3]
product: CCC1=C([O-])[SiH2][SH+]1
barrier: 188 ± 9 kJ/mol
reaction energy: 74 ± 2 kJ/mol

reactant: CCC(=S)C(=O)[SiH3]
product: CC[C]S[SiH3].[C-]#[O+]
barrier: 188 ± 2 kJ/mol
reaction energy: 165 ± 2 kJ/mol

reactant: CCC(=S)C(=O)[SiH3]
product: C/C=C1/SC1(O)[SiH3]
barrier: 195 ± 2 kJ/mol
reaction energy: 50 ± 2 kJ/mol

reactant: CCC(=S)C(=O)[SiH3]
product: C/C=C(/S)C(=O)[SiH3]
barrier: 253 ± 2 kJ/mol
reaction energy: 14 ± 2 kJ/mol

reactant: CCC(=S)C(=O)[SiH3]
product: CCC(=S)C(O)=[SiH2]
barrier: 257 ± 2 kJ/mol
reaction energy: 60 ± 2 kJ/mol

reactant: CCC(=S)C(=O)[SiH3]
product: CCC1=C(O)[SiH2]S1
barrier: 269 ± 2 kJ/mol
reaction energy: -79 ± 2 kJ/mol

---

reactant: N/C=C/C#CO
product: OC#CC1CN1
barrier: 315 ± 2 kJ/mol
reaction energy: 78 ± 2 kJ/mol

---

reactant: NC1=CC(=O)NC1=O.[CH2-][S+](C)C
product: C[S+](C)CC1(N)C=C([O-])NC1=O
barrier: 52 ± 4 kJ/mol
reaction energy: -24 ± 4 kJ/mol

reactant: NC1=CC(=O)NC1=O.[CH2-][S+](C)C
product: C[S+](C)COc1cc(N)c([O-])[nH]1
barrier: 230 ± 4 kJ/mol
reaction energy: 173 ± 4 kJ/mol